Lowest calculated barriers found (electronic energies, gas phase; products apart; closed-shell steps only; machine-learned potential, ±3 kJ/mol)

Reactions of C=C(CC[C@@H](C)F)[C@H](C)O

| product | reaction energy (kJ/mol) | barrier (kJ/mol) | kind |
|---|---|---|---|
| C=C(C/C=C/C)C(C)O.F | 61 | 257 | loss of hydrogen fluoride |
| C=CCCC(=C)C(C)O.F | 74 | 258 | loss of hydrogen fluoride |
| C=C(C)C(C)O.C=C(C)F | 91 | 259 |  |
| C=C(CC)C(C)O.C=CF | 125 | 499 |  |